Computed reactant, transition state and product (electronic energies, gas phase; from a machine-learned potential, ±0.6 kcal/mol)

C#CC1CC(=O)NC1=O → C#CC1CC(O)=NC1=O ([1,3] hydrogen shift)

Reactant (Å):
O 2.68 0.88 1.04
C 1.67 0.35 0.68
N 1.60 -0.86 -0.00
C 0.33 -1.29 -0.31
O 0.06 -2.29 -0.92
C -0.65 -0.28 0.32
C 0.25 0.85 0.84
C -1.67 0.14 -0.63
C -2.49 0.52 -1.42
H 2.43 -1.37 -0.27
H -1.13 -0.80 1.14
H 0.07 1.11 1.88
H 0.14 1.76 0.24
H -3.23 0.85 -2.12

Transition state (Å), 53.9 kcal/mol above it:
O 2.77 0.57 0.84
C 1.57 0.23 0.59
N 1.57 -0.93 -0.05
C 0.27 -1.36 -0.34
O -0.06 -2.35 -0.93
C -0.69 -0.31 0.30
C 0.23 0.82 0.82
C -1.70 0.14 -0.64
C -2.52 0.53 -1.43
H 2.85 -0.61 0.19
H -1.17 -0.82 1.13
H 0.08 1.06 1.88
H 0.12 1.74 0.25
H -3.25 0.87 -2.13

Product (Å), at 15.6 kcal/mol:
O 2.68 0.60 0.85
C 1.55 0.01 0.47
N 1.52 -1.12 -0.12
C 0.16 -1.42 -0.37
O -0.24 -2.38 -0.96
C -0.75 -0.33 0.28
C 0.26 0.72 0.75
C -1.76 0.16 -0.64
C -2.59 0.59 -1.41
H 3.40 0.02 0.59
H -1.24 -0.82 1.13
H 0.18 0.97 1.81
H 0.20 1.64 0.18
H -3.32 0.94 -2.09

Changing bonds at start, saddle and product (Å; atoms numbered as listed): N3-H10 1.01, 1.34, 2.31; O1-H10 2.62, 1.35, 0.97